Isomers, calculated energies in kJ/mol (gas phase, no zero-point energy; best shapes found; ±3 kJ/mol)

isomer,energy
C=C(CCC)C(=S)SC=S,0
CCCC1=C(SC=S)SC1,10
CC/C=C1/CS[C@@]12S[C@H]2S,29